Calculated relative energies of isomers, kcal/mol (electronic energies, gas phase; best shapes found; from a machine-learned potential)

| isomer | energy |
|---|---|
| O=C(O)OCCOO | 0.0 |
| O=C(OO)OCCO | 5.3 ± 0.3 |
| OOC1(O)OCCO1 | 12.8 ± 0.3 |

| isomer | energy |
|---|---|
| C=C(CC)C(CC)CO | 0.0 |
| C=C[C@H](C)[C@H](CC)CO | 2.9 ± 0.4 |
| CCC(CO)C1(C)CC1 | 5.2 ± 0.4 |

| isomer | energy |
|---|---|
| C/C=C(\OC=N)C(=O)O | 0.0 |
| C/C=C1\OC(=N)OC1O | 5.9 ± 0.6 |
| C/C=C(/C=O)OC(=N)O | 11.1 ± 0.6 |
| C/C=C(\OC#N)C(O)O | 28.9 ± 0.6 |

| isomer | energy |
|---|---|
| ON1CCc2ccsc21 | 0.0 |
| C=CC1=C([S-])[N+](O)=CC1 | 18.5 ± 0.6 |
| C=C=C1CCN(O)C1=S | 20.5 ± 0.6 |
| C#CC1=C(S)N(O)CC1 | 38.0 ± 0.6 |
| C=C=C(C=S)C/C=N/O | 39.3 ± 0.6 |

| isomer | energy |
|---|---|
| CC(C)=C=C(Cl)[SiH2]F | 0.0 |
| CC(Cl)=C=C(C)[SiH2]F | 0.3 ± 0.6 |
| CC1(C)/C(=C/Cl)[SiH]1F | 11.1 ± 0.6 |
| CC(C)(C#CCl)[SiH2]F | 12.4 ± 0.6 |
| CC1(C)[SiH2]/C1=C(\F)Cl | 58.3 ± 0.6 |

| isomer | energy |
|---|---|
| C/N=N\C(=C=C=O)N=C=O | 0.0 |
| C/N=N/C(=O)C#CN=C=O | 0.8 ± 0.7 |
| C/N=N\C(=O)N=C=C=C=O | 3.0 ± 0.7 |
| C/N=N/C1=C=C=NC(=O)O1 | 39.7 ± 0.7 |